Computed barriers for different R in [R]CC(=O)F with methanethiol (addition) (electronic energies, gas phase; relative to separate molecules; lowest routes found; from a machine-learned potential, ±0.6 kcal/mol)

R = carboxy: CS.O=C(O)CC(=O)F → CSC(O)(F)CC(=O)O

R,barrier / kcal/mol,reaction energy / kcal/mol
nitro,34.0,-9.7
bromo,36.8,-5.7
carboxy,37.5,-5.3
fluoro,38.1,-6.3
chloro,38.6,-6.7
ethynyl,38.6,-4.7
trifluoromethyl,38.9,-4.0
hydroxy,39.1,-5.2
cyanomethyl,39.6,-3.0
dimethylamino,40.0,-3.8
methyl,40.2,-2.8
acetamido,40.8,-4.8
hydroxymethyl,42.6,-0.9
dimethylphosphino,42.9,-2.0
carboxymethyl,43.0,-3.3
difluoromethyl,43.3,-4.3
cyclobutyl,43.6,-2.4